[R]COC(C)=O with dimethylamine (addition): calculated barriers against R (gas phase, no zero-point energy; relative to separate molecules; lowest routes found; ±0.7 kcal/mol)

R = cyanomethyl: CC(=O)OCCC#N.CNC → CN(C)C(C)(O)OCCC#N

| R | barrier (kcal/mol) | reaction energy (kcal/mol) |
|---|---|---|
| H | 36.4 | 2.2 |
| cyanomethyl | 34.5 | 1.2 |
| methoxy | 35.7 | 0.3 |
| cyano | 30.5 | -0.6 |
| dimethylphosphino | 33.3 | 0.0 |